Isomers, calculated energies in kJ/mol (gas phase, no zero-point energy; best shapes found; machine-learned potential, ±2 kJ/mol)

C/C(=N/O)[BH-](C=[NH2+])C(=O)OCS  0
CC([BH2-]C(=O)OCS)(C=[NH2+])N=O  112
CC([BH2-]/C(O)=[O+]/CS)(C=N)N=O  185

---

CCC(C)NCBO  0
CCC(C)(BO)NC  8
CC/C(C)=[N+](\C)[BH2-]O  33
CC[BH-](O)/C(C)=[NH+]/C  63
CCC1([NH2+]C)C[BH-]1O  162